Isomers by computed energy, kJ/mol (electronic energies, gas phase; best shapes found; machine-learned potential, ±2 kJ/mol)

| isomer | energy |
|---|---|
| C=C/C=C/C(O)Cl | 0 |
| C=CC(O)/C=C\Cl | 33 |
| C=C[C@]1(O)C[C@H]1Cl | 60 |
| O[C@H]1[C@H]2C[C@@H](Cl)[C@@H]12 | 64 |
| C=C[C@H]1O[C@H]1CCl | 66 |
| O[C@H]1[C@H]2C[C@H](Cl)[C@@H]12 | 73 |

| isomer | energy |
|---|---|
| O=C(CCB(O)O)c1ccccc1 | 0 |
| OB(O)/C=C/C(O)c1ccccc1 | 77 |
| OB(O)/C=C/C(O)=C1/C=CC=CC1 | 177 |